Isomers by computed energy, kJ/mol (electronic energies, gas phase; best shapes found; machine-learned potential, ±2 kJ/mol)

CC1COC/C1=[NH+]/[S-]  0
C[C@H]1COC[C@@]12NS2  15
C=C(C)C1(CO)NS1  40